Partners for Fc1ccco1: lowest computed barriers found (gas phase, electronic energies; relative to the pair in contact; products in contact; ±0.6 kcal/mol)

- hydronium → FC1=[O+]CC=C1.O (barrier 8.4 kcal/mol, reaction energy -20.7 kcal/mol)
- methaniminium → F[C@@]12C=C[C@@H]([NH2+]C1)O2 (barrier 4.5 kcal/mol, reaction energy -8.4 kcal/mol)
- ammonium → FC1=[O+]CC=C1.N (barrier 13.3 kcal/mol, reaction energy 7.6 kcal/mol)
- cyanide → N#Cc1ccco1.[F-] (barrier 13.1 kcal/mol, reaction energy -8.9 kcal/mol)
- bromide → [O-]/C(F)=C\C=C\Br (barrier 37.3 kcal/mol, reaction energy 8.8 kcal/mol)
- tert-butyl cation → CC(C)C[o+]1cccc1F (barrier 21.1 kcal/mol, reaction energy 10.5 kcal/mol)